Calculated reaction energies (gas phase, no zero-point energy; ±2 kJ/mol)

Start: C=N/C(=C\C)NC

| product | reaction energy (kJ/mol) |
|---|---|
| C=C/C(=N\C)NC | -27 |
| CNC1=NCC1C | -25 |
| [CH]/N=C(/CC)NC | +122 |
| C=N[C-](CC)[NH+]=C | +81 |
| C=N/C(CC)=N\C | -21 |
| CNC1=NCCC1 | -120 |